Addition, calculated (gas phase, electronic energies; relative to separate molecules; closed-shell steps only; from a machine-learned potential)

barrier, reaction energy in kcal/mol
CC(=O)O.N#CCCC(=O)Cl>>CC(=O)OC(O)(Cl)CCC#N  13.8 ± 0.8  -3.9 ± 0.8
C=CCCC(=O)Cl.O=CO>>C=CCCC(O)(Cl)OC=O  17.2 ± 0.7  -2.1 ± 0.7
C=CN(C)C.COCCC(=O)Cl>>COC/C=C(/Cl)OC(C)N(C)C  24.6 ± 0.8  2.3 ± 0.8
C=P.CCC(=O)Cl>>C/C=C(/Cl)OPC  25.9 ± 0.5  -15.6 ± 0.5
C=CC=C.C=CCC(=O)Cl>>C=C/C=C(/Cl)OC(C)C=C  35.1 ± 0.7  -0.7 ± 0.7
C=C/C=N/C.CNOC(C)=O>>CN/C=C\CCC(=O)ONC  35.5 ± 0.8  -15.2 ± 0.8
C#N.C=CCCC(=O)Cl>>N=CC/C=C/CC(=O)Cl  35.6 ± 0.6  -9.2 ± 0.6
C=COC.O=C(Cl)COc1ccccc1>>COC(C)O/C(Cl)=C/Oc1ccccc1  37.4 ± 1.1  -1.6 ± 1.1
O=C(Cl)Cc1ccncc1.[SiH4]>>[SiH3]OC(Cl)Cc1ccncc1  38.7 ± 0.8  -35.6 ± 0.8
CC(=O)O.O=C(Cl)CCO>>CC(O)(O)OCCC(=O)Cl  39.7 ± 0.7  2.6 ± 0.7
CC1OCN1S.Cc1c[nH]sc1=O>>C[C@@H]1OCN1S[C@@]1(C)CNSC1=O  39.9 ± 1.0  -13.4 ± 0.9
O.O=C(Cl)CC1CC1>>OC(O)(Cl)CC1CC1  40.3 ± 0.6  -4.7 ± 0.6
C=CCCC(=O)Cl.O=CO>>O=COCCCCC(=O)Cl  40.4 ± 0.7  -15.7 ± 0.7
C=CO.O=C(Cl)CCF>>C=COC(O)(Cl)CCF  41.7 ± 0.7  -3.1 ± 0.6
C1=CCC=C1.CP(C)CC(=O)Cl>>CP(C)[C@@H](C(=O)Cl)[C@H]1C=CCC1  44.4 ± 2.2  -18.6 ± 0.8
O=C(Cl)CCCl.c1ccoc1>>ClC/C=C(\Cl)OC1C=COC1  44.8 ± 0.8  20.9 ± 0.8
C1=CCC=C1.CC(=O)Cl>>C=C(Cl)OC1CC=CC1  45.5 ± 0.6  8.3 ± 0.6
C=CN(C)CO.COC(=N)Cl>>C=CN(C)COC(N)(Cl)OC  45.6 ± 0.8  -11.8 ± 0.8
O=C(Cl)COC(F)(F)F.c1ccoc1>>FC(F)(F)O/C=C(\Cl)OC1CC=CO1  46.9 ± 1.0  15.3 ± 1.0
CC(=N)CN=O.C[Si](N)(O)C=O>>C[C@@](N)(CN=O)N[Si@@](C)(O)C=O  46.9 ± 0.8  -14.9 ± 0.8
Nc1ccccc1.O=C(Cl)CC1CO1>>N=C1C=CC=C[C@@H]1[C@](O)(Cl)C[C@H]1CO1  47.4 ± 1.0  19.6 ± 1.0
C=COC.CN(C)CC(=O)Cl>>COCCO/C(Cl)=C\N(C)C  48.6 ± 0.8  8.4 ± 0.8
C[C@@H]1N2N[C@@]12O.SC1=CSC1>>C[C@@H]1N2N[C@@]12OC1(S)CSC1  49.2 ± 0.8  -16.4 ± 0.8
O=C(Cl)CCF.Oc1ccccc1>>OC1(O/C(Cl)=C\CF)C=CC=CC1  57.9 ± 0.9  34.1 ± 0.9
NO.O=C(Cl)Cc1ccc(Cl)cc1>>O=C(Cl)CC1=CCC(Cl)(NO)C=C1  61.5 ± 0.9  8.3 ± 0.9